Lowest calculated barriers found (electronic energies, gas phase; products apart; closed-shell steps only)

{"reactant": "CC#CCOC(C)=O", "reactions_kcal_mol": [{"product": "C=C=C(C)OC(C)=O", "reaction_energy": 2.4, "barrier": 44.4, "error": 0.3, "type": "[3,3] sigmatropic shift"}, {"product": "CC(=O)OC1=C(C)C1", "reaction_energy": 22.5, "barrier": 69.8, "error": 0.3}, {"product": "C=C(O)OCC#CC", "reaction_energy": 26.1, "barrier": 74.6, "error": 0.3, "type": "[1,3] hydrogen shift"}, {"product": "C=C=O.CC#CCO", "reaction_energy": 39.8, "barrier": 75.7, "error": 0.3, "type": "loss of ketene"}, {"product": "C=O.CC#CC(C)=O", "reaction_energy": 30.7, "barrier": 78.7, "error": 0.3, "type": "loss of formaldehyde"}, {"product": "CC1=C=COC1(C)O", "reaction_energy": 44.8, "barrier": 99.2, "error": 2.0}]}

* * *

{"reactant": "CC(=O)OCC1CO1", "reactions_kcal_mol": [{"product": "[CH2-]/[O+]=C\\COC(C)=O", "reaction_energy": 44.0, "barrier": 58.6, "error": 2.0, "type": "ring opening"}, {"product": "CC(=O)OCCC=O", "reaction_energy": -22.9, "barrier": 60.4, "error": 2.0}, {"product": "CC(=O)COC(C)=O", "reaction_energy": -28.3, "barrier": 60.7, "error": 2.0}, {"product": "CC(=O)O/C=C/CO", "reaction_energy": -11.1, "barrier": 65.1, "error": 0.3}, {"product": "C=C1CO1.CC(=O)O", "reaction_energy": 20.9, "barrier": 66.3, "error": 0.3, "type": "loss of acetic acid"}, {"product": "C=C(O)OCC1CO1", "reaction_energy": 26.3, "barrier": 75.2, "error": 0.3, "type": "[1,3] hydrogen shift"}, {"product": "C=COCOC(C)=O", "reaction_energy": -7.7, "barrier": 75.5, "error": 0.4}, {"product": "C=C=O.OCC1CO1", "reaction_energy": 38.6, "barrier": 76.6, "error": 0.3, "type": "loss of ketene"}]}

* * *

{"reactant": "CC(=O)OCC1CCC1", "reactions_kcal_mol": [{"product": "C=C1CCC1.CC(=O)O", "reaction_energy": 15.9, "barrier": 55.3, "error": 0.4, "type": "loss of acetic acid"}, {"product": "C=C(O)OCC1CCC1", "reaction_energy": 25.8, "barrier": 74.1, "error": 0.4, "type": "[1,3] hydrogen shift"}, {"product": "C=C=O.OCC1CCC1", "reaction_energy": 41.2, "barrier": 76.5, "error": 0.4, "type": "loss of ketene"}, {"product": "C[C@@]1(O)OC[C@@H]2CC[C@@H]21", "reaction_energy": 7.0, "barrier": 85.7, "error": 0.4}, {"product": "C=CCCCOC(C)=O", "reaction_energy": -3.5, "barrier": 90.9, "error": 0.4}, {"product": "CC(=O)[C@@H]1CC[C@@H]1CO", "reaction_energy": 9.5, "barrier": 91.5, "error": 0.4}, {"product": "C=O.CC(=O)C1CCC1", "reaction_energy": 31.3, "barrier": 96.1, "error": 0.4, "type": "loss of formaldehyde"}]}

* * *

{"reactant": "CC(=O)OCC(=O)O", "reactions_kcal_mol": [{"product": "CC1(O)OCC(=O)O1", "reaction_energy": 9.1, "barrier": 43.7, "error": 0.3}, {"product": "CC(=O)OC=C(O)O", "reaction_energy": 25.4, "barrier": 52.4, "error": 0.3}, {"product": "CC1(O)OC=C(O)O1", "reaction_energy": 37.2, "barrier": 56.3, "error": 0.4}, {"product": "CC(=O)OC(=O)CO", "reaction_energy": 12.8, "barrier": 56.8, "error": 0.3}, {"product": "C=C1OCC(O)(O)O1", "reaction_energy": 33.0, "barrier": 63.8, "error": 0.4}, {"product": "C=C=O.O=C(O)CO", "reaction_energy": 37.9, "barrier": 75.4, "error": 0.3, "type": "loss of ketene"}, {"product": "C=C(O)OCC(=O)O", "reaction_energy": 27.8, "barrier": 77.8, "error": 0.3, "type": "[1,3] hydrogen shift"}, {"product": "COC(C)=O.O=C=O", "reaction_energy": -6.1, "barrier": 78.5, "error": 0.3, "type": "loss of carbon dioxide"}]}

* * *

{"reactant": "CC(=O)OCS", "reactions_kcal_mol": [{"product": "C=S.CC(=O)O", "reaction_energy": 17.9, "barrier": 28.8, "error": 0.4, "type": "loss of acetic acid"}, {"product": "C=O.CC(=O)S", "reaction_energy": 25.8, "barrier": 56.8, "error": 0.5, "type": "loss of formaldehyde"}, {"product": "C=C(O)OCS", "reaction_energy": 29.1, "barrier": 74.8, "error": 0.4, "type": "[1,3] hydrogen shift"}, {"product": "C=C=O.OCS", "reaction_energy": 39.8, "barrier": 78.4, "error": 0.4, "type": "loss of ketene"}]}

* * *

{"reactant": "CC(=O)OCc1ccc(C(F)(F)F)cc1", "reactions_kcal_mol": [{"product": "C=C(O)OCc1ccc(C(F)(F)F)cc1", "reaction_energy": 26.9, "barrier": 74.8, "error": 1.1, "type": "[1,3] hydrogen shift"}, {"product": "C=C=O.OCc1ccc(C(F)(F)F)cc1", "reaction_energy": 40.8, "barrier": 76.6, "error": 1.1, "type": "loss of ketene"}]}

* * *

{"reactant": "CC(=O)OCc1ccc(F)cc1", "reactions_kcal_mol": [{"product": "C=C1C=CC(F)=CC1OC(C)=O", "reaction_energy": 29.6, "barrier": 56.7, "error": 0.8, "type": "[3,3] sigmatropic shift"}, {"product": "C=C(O)OCc1ccc(F)cc1", "reaction_energy": 26.7, "barrier": 75.3, "error": 0.8, "type": "[1,3] hydrogen shift"}, {"product": "C=C=O.OCc1ccc(F)cc1", "reaction_energy": 41.0, "barrier": 76.3, "error": 0.8, "type": "loss of ketene"}, {"product": "C=C1OC[C@@H]2C=CC(F)=C[C@H]2O1", "reaction_energy": 55.2, "barrier": 94.0, "error": 0.8}]}

* * *

{"reactant": "CSCOC(C)=O", "reactions_kcal_mol": [{"product": "C=O.CSC(C)=O", "reaction_energy": 22.2, "barrier": 53.2, "error": 0.6, "type": "loss of formaldehyde"}, {"product": "C=S.COC(C)=O", "reaction_energy": 26.4, "barrier": 73.6, "error": 0.5}, {"product": "C=C(O)OCSC", "reaction_energy": 26.5, "barrier": 74.5, "error": 0.5, "type": "[1,3] hydrogen shift"}, {"product": "C=C=O.CSCO", "reaction_energy": 38.4, "barrier": 76.5, "error": 0.5, "type": "loss of ketene"}, {"product": "CC1(O)CSCO1", "reaction_energy": 5.0, "barrier": 80.0, "error": 0.5}, {"product": "CC(=O)CSCO", "reaction_energy": 11.5, "barrier": 84.1, "error": 0.5}, {"product": "CSC=O.C[C]O", "reaction_energy": 71.8, "barrier": 100.6, "error": 0.5}]}